Loss of carbon monoxide, calculated (gas phase, electronic energies; products apart; closed-shell steps only)

barrier, reaction energy in kcal/mol
NCC1=C(O)C(Cl)O[C]1>>NCC#CC(O)Cl.[C-]#[O+]  82.3 ± 0.6  -18.0 ± 0.6
CC(C)(S)C(=S)C=O>>CC(C)(S)[C]S.[C-]#[O+]  59.7 ± 0.6  46.0 ± 0.6
CC(C)(N)C/C=N\C=O>>CC(C)(N)CC=N.[C-]#[O+]  79.1 ± 0.7  2.6 ± 0.6
CC(=O)[SiH2]CC(C)C>>C[SiH2]CC(C)C.[C-]#[O+]  54.1 ± 0.6  -4.2 ± 0.6
O=C(O)CC[SiH2]c1ccc(F)cc1>>OCC[SiH2]c1ccc(F)cc1.[C-]#[O+]  108.8 ± 0.9  27.6 ± 0.9
O=C(O)[SiH2]CC(F)(F)F>>O[SiH2]CC(F)(F)F.[C-]#[O+]  33.6 ± 0.6  -16.3 ± 0.6
CN[C@@](C)(F)[C@@H](C)C(=O)F>>CN[C@@](C)(F)[C@@H](C)F.[C-]#[O+]  95.1 ± 0.7  16.4 ± 0.7
COC(=O)[SiH2]C>>CO[SiH2]C.[C-]#[O+]  34.4 ± 0.4  -11.9 ± 0.4
C[SiH2]C(=O)O>>C[SiH2]O.[C-]#[O+]  34.6 ± 0.4  -15.1 ± 0.3
C/C([SiH3])=N\B1CONOC1=O>>C/C([SiH3])=N\B1CONO1.[C-]#[O+]  29.2 ± 0.8  -9.2 ± 0.8
CN(C)C[SiH2]C(=O)O>>CN(C)C[SiH2]O.[C-]#[O+]  33.0 ± 0.6  -16.2 ± 0.6
CC(C)(N)CC(=O)Cl>>CC(C)(N)CCl.[C-]#[O+]  78.5 ± 0.6  9.8 ± 0.6